Calculated reaction path (electronic energies, gas phase; ±0.7 kcal/mol)

C=[N+](CCC#N)C(C)=O → CC(=O)[NH+]1CC=C=NC1

Reactant (Å):
C -1.530 -0.310 -0.117
N -0.281 -0.544 0.030
C 0.575 -0.861 -1.131
C 1.185 0.426 -1.707
C 0.108 1.386 -1.928
N -0.854 2.028 -1.964
H -1.986 -0.417 -1.091
H -2.125 -0.010 0.733
H 1.358 -1.532 -0.795
H -0.054 -1.355 -1.866
H 1.684 0.185 -2.643
H 1.925 0.846 -1.028
C -0.414 -0.029 2.531
C 0.437 -0.356 1.353
O 1.613 -0.482 1.307
H -0.889 0.943 2.403
H 0.237 0.006 3.397
H -1.183 -0.784 2.683

Transition state (Å), 80 kcal/mol above it:
C -1.301 0.315 -0.320
N 0.025 -0.215 -0.050
C 0.626 -0.978 -1.219
C 1.021 0.308 -1.986
C -0.191 0.926 -2.200
N -1.307 0.898 -1.744
H -2.045 -0.472 -0.409
H -1.589 1.063 0.411
H 1.489 -1.521 -0.850
H -0.095 -1.629 -1.703
H 1.989 0.537 -2.399
H 0.795 0.716 -0.642
C -0.202 0.178 2.424
C 0.430 -0.606 1.323
O 1.239 -1.472 1.427
H -0.142 1.248 2.232
H 0.317 -0.060 3.346
H -1.251 -0.098 2.527

Product (Å), at +45 kcal/mol:
C -1.542 0.245 -0.716
N -0.183 0.134 0.004
C 1.019 -0.312 -0.926
C 0.991 0.609 -2.105
C -0.272 0.533 -2.490
N -1.369 0.081 -2.164
H -2.153 -0.579 -0.367
H -1.972 1.207 -0.450
H 1.913 -0.212 -0.317
H 0.815 -1.355 -1.151
H 1.719 1.368 -2.323
H 0.074 1.056 0.349
C 0.335 -0.323 2.439
C -0.259 -0.854 1.185
O -0.745 -1.906 0.958
H 1.359 0.010 2.265
H 0.322 -1.099 3.197
H -0.244 0.537 2.782

Bond lengths, start to saddle to product (Å; atoms in order): C4–H12 1.09, 1.42, 2.66; C1–N6 3.05, 1.54, 1.47; N2–H12 2.81, 1.35, 1.02